Calculated reactions (gas phase, no zero-point energy; relative to separate molecules)

reaction, barrier (kcal/mol)
NCC1=C(N)N(Br)S1.SCC#CCl>>N=C1N(Br)SC1(CN)/C(=C/Cl)CS,32.8 ± 0.9
CC1(C)C[C@H]2N[C@]21O>>CC1(C)CC(N)C1=O,42.1 ± 0.6
CC1(C)C[C@H]2N[C@]21O>>CC1(C)C[CH-][NH+]=C1O,43.0 ± 2.1
CC1(C)C[C@H]2N[C@]21O>>CC1(C)CC1C(=N)O,51.1 ± 0.6
CC1(C)C[C@H]2N[C@]21O>>CC1(C)CCNC1=O,64.8 ± 0.6
CC1(C)C[C@H]2N[C@]21O>>CC(C)CC1NC1=O,79.3 ± 0.6